Isomers by computed energy, kcal/mol (gas phase, no zero-point energy; best shapes found; ±0.7 kcal/mol)

C=N/C(Cl)=C/Cl < ClC1=NCC1Cl < ClCC1N=C1Cl < ClC1=CCN1Cl
0.0, 2.5, 18.1, 34.8

---

O=C1CC[C@H]2[C@@H](C#[N+][O-])[C@@]12Cl < O=C1C[C@H]2C[C@]1(Cl)[C@H]2C#[N+][O-] < O=N/C=C1\[C@H]2CC(=O)[C@]1(Cl)C2 < O=NC#CC1(Cl)CCCC1=O < O=NC#CC1(Cl)CCC=C1O < O=C=CCCC(Cl)=C=CN=O
0.0, 1.8, 10.8, 26.4, 35.0, 35.2

---

C#C/C=N\C(C)=C\C(=S)OC < COC(=S)/C=C(\C)N=C1C=C1 < COC(=S)[C@H]1C(C)=NC2=C[C@@H]21 < COC(=S)C=C=NC1=CC1C < COC(=S)C/C(C)=N\C1=C=C1 < C=C(/C=C(\S)OC)N=C1C=C1
0.0, 14.9, 22.1, 25.1, 33.4, 33.6

---

C=C(/C=N/S)CBr < C=C(/C=[NH+]/[S-])CBr < S/N=C/C1(Br)CC1
0.0, 5.0, 11.2

---

CCC(=C(C)C)C(C)(F)Cl < CC/C(=C(/C)F)C(C)(C)Cl < CC[C@]1(Cl)C(C)(C)[C@@]1(C)F
0.0, 0.1, 8.2

---

CC(=N)N1CC(=O)C(=N)O1 < CC(=N)N(O)CC(=O)C#N < C=C([NH-])[NH+](O)CC(=O)C#N
0.0, 0.1, 45.6

---

CC(=S)C1(CO)C=CCO1 < C=C(S)C1(CO)C=CCO1 < C[C@]1(S)[C@@H]2C=CO[C@@]21CO < C=C(S)[C@]12CO[C@H]1CCO2 < C=C(S)C(/C=C\CO)=C\O
0.0, 4.7, 9.0, 10.8, 11.1

---

CC1(P)C=NC[SiH2]1 < PC1C=NC[SiH2]C1 < C=N/C=C(\P)C[SiH3] < CC(=P)/C=N\C[SiH3] < C=C(P)/C=N\C[SiH3]
0.0, 1.6, 20.5, 23.9, 26.1

---

COC1C=CCNC1 < C=C=CCC(N)OC < C=C=CC(CN)OC
0.0, 21.2, 23.8

---

COC(C)(N)/C=C(/C)Cl < C=C(Cl)CC(C)(N)OC < COC(C)(N)/C(C)=C\Cl < C=C(CCl)C(C)(N)OC < CO[C@](C)(N)[C@H]1C[C@H]1Cl
0.0, 0.8, 2.6, 3.2, 11.5